Isomers by computed energy, eV (gas phase, no zero-point energy; best shapes found; machine-learned potential, ±0.02 eV)

isomer,energy
FC1=NCCCN1,0.00
C=NC1(F)CCN1,1.31
CN1N2CCC12F,2.78